Computed reactions and their energies (electronic energies, gas phase; reactants and products apart; closed-shell steps only; machine-learned potential, ±3 kJ/mol)

From C=C(CO)C(C)/C(S)=N/S
  C[C@@H]1/C(=N/S)S[C@@]1(C)CO   reaction energy -40 kJ/mol
  C=C1CO[C@@](S)(NS)[C@@H]1C   reaction energy 0 kJ/mol
  C=C1CO/C(=N\S)C1C.S   reaction energy 23 kJ/mol
  C=C1CO[C@@](S)(NS)[C@H]1C   reaction energy 0 kJ/mol
  C=C(CO)/C(C)=C(/S)NS   reaction energy 38 kJ/mol

From C=C/C(CC(N)(O)[SiH3])=C(/F)Cl
  C=C/C(CC(=O)[SiH3])=C(/F)Cl.N   reaction energy 27 kJ/mol
  C=CC(=C)C(F)Cl.NC(=O)[SiH3]   reaction energy -15 kJ/mol
  C/C=C1/C[C@@](N)(O)[SiH2][C@]1(F)Cl   reaction energy -81 kJ/mol
  C=C/C(CC(=N)[SiH3])=C(/F)Cl.O   reaction energy 30 kJ/mol
  C[C@@H]1N[C@](O)([SiH3])C/C1=C(\F)Cl   reaction energy -57 kJ/mol
  N[C@@]1(O)CC([C@H](F)Cl)=CC[SiH2]1   reaction energy -125 kJ/mol
  C=C/C(=C\Cl)CC(N)(O)[SiH2]F   reaction energy -222 kJ/mol
  O[C@@]1([SiH3])CC([C@H](F)Cl)=CCN1   reaction energy -67 kJ/mol

From C[C@@H]1C(=O)C[C@@]1(C)Cl
  C/C=C(\C)Cl.C=C=O   reaction energy 109 kJ/mol
  CC1=C(C)C(=O)C1.Cl   reaction energy 64 kJ/mol
  C=C(Cl)C/C(O)=C/C   reaction energy 45 kJ/mol
  CC1=CC(=O)C1C.Cl   reaction energy 76 kJ/mol
  C=C1CC(=O)C1C.Cl   reaction energy 97 kJ/mol
  CC1=C(O)CC1(C)Cl   reaction energy 42 kJ/mol

From C=C([SiH3])C(CC)P1CS1
  CCC1P2[CH-][S+]2C1(C)[SiH3]   reaction energy 166 kJ/mol
  C=C([SiH3])C(CC)PC=S   reaction energy 91 kJ/mol
  C/C([SiH3])=C/P1CS1.C=C   reaction energy 107 kJ/mol

From CC/C(Cl)=N/C.CSCC(C)O
  CC[C@@](Cl)(NC)O[C@H](C)CSC   reaction energy -30 kJ/mol
  CC[C@@H](Cl)N(C)O[C@@H](C)CSC   reaction energy 104 kJ/mol

From C=C1CCC/C1=N\C(C)(C)C
  CC1=C(N2CC2(C)C)CCC1   reaction energy 49 kJ/mol
  C.C=C1CCC=C1N=C(C)C   reaction energy 50 kJ/mol

From CC/C=C(/O)S.O=C(F)N1NN1
  CC[C@@H](C(O)=S)[C@@](O)(F)N1NN1   reaction energy -103 kJ/mol
  CC[C@@H](O[C@@H](F)N1NN1)C(O)=S   reaction energy -48 kJ/mol

From C[C@@]1(CO)OCC[C@@H](S)O1
  CC(O)(CO)OCCC=S   reaction energy 38 kJ/mol
  C=C(CO)OCCC(O)S   reaction energy 72 kJ/mol
  C=C(CO)OC(S)CCO   reaction energy 76 kJ/mol
  CC(O)(CO)OC/C=C/S   reaction energy 44 kJ/mol

From C[C@@H]1CN(C)[C@@](Br)(OF)CO1
  C[C@@H]1CN(C)[C@](F)(Br)OCO1   reaction energy -327 kJ/mol
  F.[CH]OC(C)CN(C)C(=O)Br   reaction energy -91 kJ/mol
  C[C@@H]1CN(C)C(=O)[C@H](Br)O1.F   reaction energy -358 kJ/mol
  C=CCN(C)C(Br)(CO)OF   reaction energy 76 kJ/mol

From C[C@@H]1CC[C@@](C)(Cl)S1
  CC1=CCC(C)S1.Cl   reaction energy 66 kJ/mol
  C=C1CCC(C)S1.Cl   reaction energy 74 kJ/mol
  C=CCCC(C)(S)Cl   reaction energy 94 kJ/mol
  C=C(Cl)CCC(C)S   reaction energy 86 kJ/mol
  CC1(Cl)CCCCS1   reaction energy -5 kJ/mol

From N#Cc1ccc(CS(=O)(=O)Cl)cc1
  N#Cc1ccc(C=S(=O)(O)Cl)cc1   reaction energy 171 kJ/mol

From C=C(S)/C(=C/C)C(C)O
  CC/C(=C1/CS1)C(C)O   reaction energy 19 kJ/mol
  C/C=C(/C(C)=S)C(C)O   reaction energy -30 kJ/mol
  C[C@@H]1CC(=S)[C@H]1[C@@H](C)O   reaction energy -23 kJ/mol
  CC=C=C(C)S.CC=O   reaction energy 100 kJ/mol
  C/C=C1\[C@@H](C)O[C@]1(C)S   reaction energy 14 kJ/mol
  C=C(S)/C=C/C.CC=O   reaction energy 43 kJ/mol